Lowest calculated barriers found (gas phase, no zero-point energy; relative to separate molecules; products apart, ions in contact; closed-shell steps only; from a machine-learned potential)

CN(C)C12O[S+]1[C-]2N.ClC1=NSCC1

| product | reaction energy (kcal/mol) | barrier (kcal/mol) |
|---|---|---|
| CN(C)C(=O)C(N)(SCl)C1=NSCC1 | -66.8 ± 1.0 | 16.1 ± 1.0 |

CC1=CC(Cl)NSP1

| product | reaction energy (kcal/mol) | barrier (kcal/mol) |
|---|---|---|
| CC1=PSNC=C1.Cl | 10.2 ± 0.6 | 19.1 ± 0.6 |
| CC1=CC=NSP1.Cl | 12.2 ± 0.6 | 22.2 ± 0.7 |

CC[C@@H]1[C@H]2[C@H](C(=O)OC)[C@@H]12

| product | reaction energy (kcal/mol) | barrier (kcal/mol) |
|---|---|---|
| CC/C=C\C=C/C(=O)OC | -25.8 ± 0.4 | 58.7 ± 2.0 |
| CCC1=CC(C(=O)OC)C1 | -17.1 ± 0.4 | 66.6 ± 0.4 |
| CC[C@H]1[C@@H]2/C(=C(/O)OC)[C@H]12 | 40.4 ± 0.4 | 82.5 ± 0.4 |

C=C(C)[C@H]1[C@H]2[C@@H](C(N)=O)[C@@H]12

| product | reaction energy (kcal/mol) | barrier (kcal/mol) |
|---|---|---|
| C=C(C)[C@H]1[C@H]2[C@@H](C(=N)O)[C@@H]12 | 11.3 ± 0.7 | 46.8 ± 0.7 |
| C=C(C)/C=C\C=C\C(N)=O | -32.0 ± 0.7 | 47.2 ± 0.7 |
| C=C(C)/C=C/C=C/C(N)=O | -35.8 ± 0.7 | 57.9 ± 2.1 |
| C[C@H]1COC(=N)[C@@H]2[C@H]3[C@@H]2[C@H]31 | 6.3 ± 0.7 | 66.8 ± 0.7 |
| C[C@H]1CNC(=O)[C@@H]2[C@H]3[C@@H]2[C@H]31 | -11.9 ± 0.7 | 77.5 ± 0.7 |
| C=C(C)[C@H]1[C@H]2C[C@H]21.N=C=O | 15.1 ± 0.7 | 83.4 ± 0.7 |

CN[C@](C)(Cl)[C@H](C)N

| product | reaction energy (kcal/mol) | barrier (kcal/mol) |
|---|---|---|
| C/[NH+]=C(/C)C(C)N.[Cl-] | 9.5 ± 0.6 | 20.8 ± 0.6 |
| C[NH2+]/C(C)=C(/C)N.[Cl-] | 7.0 ± 0.6 | 72.0 ± 0.6 |
| C=CC(C)(Cl)NC.N | 20.6 ± 0.6 | 74.7 ± 0.6 |
| C/N=C(/C)Cl.CCN | 21.0 ± 0.6 | 108.1 ± 0.6 |

C#C[C@H]1[C@H]2[C@H](c3ccc(C)cc3)[C@@H]12

| product | reaction energy (kcal/mol) | barrier (kcal/mol) |
|---|---|---|
| C#C/C=C\C=C\c1ccc(C)cc1 | -35.2 ± 0.5 | 50.4 ± 2.1 |